Calculated reactions, lowest barriers found (gas phase, no zero-point energy; products apart; machine-learned potential, ±3 kJ/mol)

Start: C=C1C[C@H](C)[C@H]2N=N[C@@H]1O2
* C=C1[CH-][O+]=CC(C)C1.N#N, barrier 86 kJ/mol, ΔE 24 kJ/mol  (retro-cycloaddition)
* C=C1C[C@H](C)C2=[NH+][N-][C@@H]1O2, barrier 348 kJ/mol, ΔE 200 kJ/mol  ([1,2] hydrogen shift)
* C=C1C[C@H](C)[C@H]2[N-][NH+]=C1O2, barrier 355 kJ/mol, ΔE 201 kJ/mol  ([1,2] hydrogen shift)

Start: CCSC1CCN1
* C1=NCC1.CCS, barrier 217 kJ/mol, ΔE 85 kJ/mol
* C1=CNC1.CCS, barrier 248 kJ/mol, ΔE 122 kJ/mol
* C1CNC1.CC=S, barrier 249 kJ/mol, ΔE 104 kJ/mol